Computed reactions and their energies (gas phase, electronic energies; products apart; closed-shell steps only; ±0.02 eV)

# CCC(CCl)CSC

| product | reaction energy (eV) |
|---|---|
| C=C(CC)CSC.Cl | +0.67 |
| CC[C@@H](CS)[C@@H](C)Cl | -0.15 |